Computed activation energies (electronic energies, gas phase; relative to separate molecules; closed-shell steps only)

# C=N/C(=C/N)C(O)C(C)=N
1. C=N/C(C=N)=C(\O)C(C)N; activation energy 190 ± 3 kJ/mol
2. C/N=C(/C=[NH2+])C([O-])C(C)=N; activation energy 219 ± 9 kJ/mol
3. C[C@]12CN=C([C@@H](N)N1)[C@H]2O; activation energy 330 ± 3 kJ/mol
4. C.C=N/C(=C/N)C(O)C#N; activation energy 422 ± 3 kJ/mol
# CS/N=C1/CC=C(N)O1
1. CS/N=C/C=C\C(N)=O; activation energy 266 ± 3 kJ/mol
# CC/C=C/C#[N+][B-](F)(F)F
1. CC/C=C/C(F)=N/B(F)F; activation energy 173 ± 3 kJ/mol
# C#CC(PC)C(NC)=C(C)C
1. C=C=CPC.CN=C=C(C)C; activation energy 248 ± 3 kJ/mol
2. C#CC(C)(C)/C(=C/PC)NC; activation energy 276 ± 3 kJ/mol
# C=C1O[C@H]2N[C@@H]12.CB1[C@H]2[C@@H](C)[C@@H]12
1. C=C1OB(C)[C@H]2[C@@H](C)[C@H]2[C@H]2N[C@@H]12; activation energy 64 ± 4 kJ/mol
# COC(=C=C=O)N(C)N(C)C
1. C/N=C(/C=C=O)OC.C=NC; activation energy 182 ± 3 kJ/mol
2. C/N=C(\C=C=O)OC.C=NC; activation energy 212 ± 3 kJ/mol